Calculated relative energies of isomers, kJ/mol (electronic energies, gas phase; best shapes found; from a machine-learned potential, ±2 kJ/mol)

C=C(C(C)=O)C(C)F < C=C(CCF)C(C)=O < CC(=O)[C@@]1(C)C[C@H]1F < C=C(O)C(=C)CCF < C/C(O)=C1\CC1CF < C[C@@]12C[C@]1(CCF)O2
0, 14, 50, 61, 123, 247

C/N=C(\C#N)C(=N)Br < C=NC(C#N)C(=N)Br < CN1NC(Br)=C1C#N < C[N+]1=NC(Br)[C-]1C#N < C=NNC(Br)=C=C=N
0, 17, 164, 205, 229